Loss of hydrogen cyanide, calculated (electronic energies, gas phase; closed-shell steps only; ±0.02 eV)

(barrier; eV)
- CC(O)(C=N)/N=C/F → C#N.C/C(O)=N\CF: 2.21
- CC1(C#N)CCNO1 → C#N.C=C1CCNO1: 2.48
- C[SiH2]C/N=C(/O)C#N → C#N.C[SiH2]CN=C=O: 2.36
- CC(O)(C=N)/N=C/F → C#N.C/C(O)=N/CF: 2.36
- C=NCC(=C=O)SCS → C#N.C=C(C=O)SCS: 2.17
- C=C=C(CC=N)CCN → C#N.C=CC(=C)CCN: 1.70
- N=CC#CC(=S)N=N → C#CC(=S)N=N.C#N: 4.19
- C=NC1CCC(F)=C1S → C#N.FC1CCC=C1S: 2.09